Calculated reactions, lowest barriers found (gas phase, no zero-point energy; reactants and products apart)

**CB(C)[C@@](C)(CN)[C@@](C)(N)S**
  C[B-]1(C)S[C@](C)([NH3+])[C@]1(C)CN   activation energy 34 ± 1 kcal/mol, reaction energy 1 ± 1 kcal/mol
  C.C[B-]1(C)SC(=[NH2+])C1(C)CN   activation energy 81 ± 2 kcal/mol, reaction energy -9 ± 1 kcal/mol

**CSC(C)=C=C=NC1=CN1**
  C/[S+]=C(\C)C#CN=C=C[NH-]   activation energy 20 ± 1 kcal/mol, reaction energy -20 ± 1 kcal/mol

**CC(CO)(CSS)[SiH2]O**
  C[C@@]1(CO)CSS[Si@@H]1O.[H][H]   activation energy 48 ± 1 kcal/mol, reaction energy -8 ± 1 kcal/mol
  CC(C=S)(CO)[SiH2]O.S   activation energy 70 ± 1 kcal/mol, reaction energy 19 ± 1 kcal/mol
  C=O.CC(CSS)[SiH2]O   activation energy 92 ± 1 kcal/mol, reaction energy 19 ± 1 kcal/mol

**CSN(O)CN.N#CC1=CNS1**
  CSN(O)CNC(=N)C1=CNS1   activation energy 55 ± 1 kcal/mol, reaction energy -10 ± 1 kcal/mol

**CC/C=C(\O)C(C)(O)O**
  CC/C=C(\O)C(C)=O.O   activation energy 44 ± 1 kcal/mol, reaction energy 2 ± 1 kcal/mol
  CCC[C@@]1(O)O[C@@]1(C)O   activation energy 56 ± 1 kcal/mol, reaction energy 10 ± 1 kcal/mol
  C/C=C\C(=O)C(C)(O)O.[H][H]   activation energy 65 ± 1 kcal/mol, reaction energy 25 ± 1 kcal/mol
  CCCC(=O)C(C)(O)O   activation energy 66 ± 1 kcal/mol, reaction energy -10 ± 1 kcal/mol
  C=C(O)/C(O)=C/CC.O   activation energy 71 ± 1 kcal/mol, reaction energy 19 ± 1 kcal/mol

**N=C=NCCF.NN1CC12CO2**
  N/C(=N/CCF)NN1CC12CO2   activation energy 33 ± 1 kcal/mol, reaction energy -21 ± 1 kcal/mol